Lowest calculated barriers found (electronic energies, gas phase; reactants and products apart; closed-shell steps only; from a machine-learned potential)

**C=C(C)CC(Cl)OC**
1. C=C(C)/C=C/OC.Cl; barrier 39.8 ± 0.6 kcal/mol   ΔE 15.2 ± 0.6 kcal/mol
2. C=C(C)/C=C\OC.Cl; barrier 40.8 ± 0.6 kcal/mol   ΔE 18.3 ± 0.6 kcal/mol
3. CO[C@H]1C[C@](C)(Cl)C1; barrier 61.8 ± 0.6 kcal/mol   ΔE 3.9 ± 0.6 kcal/mol
4. CC/C(C)=C\C=O.Cl; barrier 85.0 ± 0.6 kcal/mol   ΔE -1.9 ± 0.6 kcal/mol
5. C.C=C(C)CC(=O)Cl; barrier 104.2 ± 0.6 kcal/mol   ΔE -7.5 ± 0.6 kcal/mol


**C=CCOC(C)=O.[SiH4]**
1. C=CCOC(C)O[SiH3]; barrier 39.5 ± 0.6 kcal/mol   ΔE -23.2 ± 0.6 kcal/mol
2. C=CCO[SiH3].CC=O; barrier 46.2 ± 0.6 kcal/mol   ΔE -10.8 ± 0.6 kcal/mol


**COC(=O)CN(C)C.CS**
1. CO.CSC(=O)CN(C)C; barrier 40.2 ± 0.7 kcal/mol   ΔE 3.6 ± 0.7 kcal/mol
2. CNC.COC(=O)CSC; barrier 61.8 ± 0.7 kcal/mol   ΔE -3.9 ± 0.7 kcal/mol


**NCOC(=O)COO**
1. C=N.O=C(O)COO; barrier 26.4 ± 0.6 kcal/mol   ΔE 14.8 ± 0.6 kcal/mol
2. C=O.NCOC(=O)O; barrier 56.0 ± 0.6 kcal/mol   ΔE -56.8 ± 0.6 kcal/mol
3. OOCC1(O)NCO1; barrier 63.3 ± 0.6 kcal/mol   ΔE 24.2 ± 0.6 kcal/mol


**COC(C)=O.O=[O+][O-]**
1. CC(=O)OCOOO; barrier 25.7 ± 2.0 kcal/mol   ΔE -50.8 ± 0.3 kcal/mol


**BO.COC(=O)CN**
1. COC(CN)OBO; barrier 15.1 ± 0.6 kcal/mol   ΔE -35.7 ± 0.6 kcal/mol
2. CO.O=C1C[NH2+][BH2-]O1; barrier 47.9 ± 0.6 kcal/mol   ΔE -4.5 ± 0.6 kcal/mol


**CP(C)(=O)c1ccc(C2CC2)o1**
1. C=P(C)(O)c1ccc(C2CC2)o1; barrier 58.6 ± 0.8 kcal/mol   ΔE 37.5 ± 0.8 kcal/mol
2. C=CCc1ccc(P(C)(C)=O)o1; barrier 62.1 ± 2.2 kcal/mol   ΔE -5.0 ± 0.8 kcal/mol
3. C=C/C=C1\CC=C(P(C)(C)=O)O1; barrier 74.7 ± 0.8 kcal/mol   ΔE 6.8 ± 0.8 kcal/mol


**NCC(=O)OCO**
1. C=O.NCC(=O)O; barrier 24.5 ± 0.5 kcal/mol   ΔE 16.7 ± 0.5 kcal/mol
2. N/C=C(/O)OCO; barrier 78.0 ± 0.5 kcal/mol   ΔE 29.3 ± 0.5 kcal/mol